Ring closure (ring of 4), calculated (gas phase, no zero-point energy; closed-shell steps only; from a machine-learned potential)

(reaction energy; kcal/mol)
C=C(CC)/N=C(\O)SC → CCC1=NC(O)(SC)C1: +12.0 ± 0.6
C=NC(=C=CC)OC → C/C=C1/CN=C1OC: -20.0 ± 0.6
N/N=C(S)/C=C/O → NN1C(S)=CC1O: +23.1 ± 0.5
CC(N)(O)C#CCN → CC1(O)[C-]=C(CN)[NH2+]1: +45.4 ± 0.6
C=C=C(C)/C(N)=C\C → C=C1C(C)=C(N)C1C: -12.2 ± 0.6
C=C(C)C(=C)/C(N=N)=C(/C)Br → C=C(C)C1=C(N=N)C(C)(Br)C1: -1.0 ± 0.8
[NH2+]=C/C=C/O → OC1C=C[NH2+]1: +32.7 ± 0.4
C=CC(=C=O)N(C)C → CN(C)C1=CCC1=O: -10.2 ± 0.6
FC/C=N\C1=CC1 → FC[C@H]1N=C2C[C@H]21: +33.4 ± 0.5
C=C=C=C(CC)C(=C)CC → C=C=C1CC(CC)=C1CC: -0.1 ± 0.4
C=C1CCCC(O)C1=C=O → O=C1CC2=C1C(O)CCC2: +0.2 ± 0.4
CS(=O)CC(=[NH2+])[N+](=O)[O-] → C[S+]1CC(N)([N+](=O)[O-])O1: +3.4 ± 0.6